Calculated relative energies of isomers, kJ/mol (electronic energies, gas phase; best shapes found; from a machine-learned potential, ±3 kJ/mol)

CC1=C(O)C(=O)SC1O < C/C(=C/O)C(=O)C(O)=S < C[C@@]12O[C@@H]1C(=O)S[C@@H]2O < CC1=C([O-])C(O)=[S+]C1O < C[C@@]12OC1=C(O)S[C@@H]2O
0, 63, 91, 176, 344

CC1CCCN1C#CC#N < C=CCC(C)N=C=CC#N < C/C=C\CCN=C=CC#N < C=CCCCN=C=CC#N < C/C=C/CCNC#CC#N < CC1CCCC2=C(C#N)N21
0, 8, 16, 22, 65, 128

C[C@@H]1C=C(CN)[C@H](C)CO1 < C=C(C)/C(=C\C(C)O)CN < C/C=C/C(CN)=C(/C)CO < C=C(C)[C@@H](CN)[C@@H]1O[C@H]1C
0, 48, 58, 96

NC(=O)C(=O)OC(=S)C=O < N[C@@H]1O[C@@]2(OC1=O)SC2=O < NC1OSC(=C=O)OC1=O < O=C=C1O[C@@]2(O)N[C@H]2OS1
0, 64, 167, 290

CCC(C)=C=C(C)Br < CCC(Br)=C=C(C)C < CC1/C(=C/Br)C1(C)C < CCC(C)(C)C#CBr < CCC1=C(Br)C1(C)C
0, 1, 29, 45, 83

CN/C(C)=C(\C=S)NN < C/N=C(C)/C(=C\S)NN < C=C(NC)/C(=C/[S-])N[NH3+]
0, 37, 125

C[SiH2][C@@H](C)C(=O)[C@H](C)O < C[SiH2]/C(C)=C(\O)C(C)O < C[SiH2]C(C)/C(O)=C(\C)O < C[SiH2][C@@H](C)[C@]1(O)O[C@H]1C
0, 44, 48, 83

CBC(=C=O)C=O < O=C=C=CCBO < O=C=C1BCC1O < O=CCBC#CO
0, 15, 97, 166

CCSC(=N)C(C)S < C[C@@H](S)[C@@]1(N)CCS1 < CC(S)C(=N)CCS
0, 12, 13

CO/C(C)=C/[N+](=O)O < C/[O+]=C(\C)CON=O < CO[N+](=O)CC(C)=O < C/[O+]=C(\C)C[N+](=O)[O-] < COC1CO[N+](=O)C1 < C=C(C[N+](=O)O)OC
0, 9, 13, 35, 44, 64